Calculated barriers (gas phase, electronic energies; relative to separate molecules; closed-shell steps only; ±0.7 kcal/mol)

reaction, barrier (kcal/mol)
CB1SC1N=O.CCC(Cl)Cl>>CCC(Cl)(Cl)B(C)SCN=O,46
BNC(C)CO.ClN1CCS1>>CCSN(Cl)BNC(C)CO,61
C=C(/N=C/O)C(=N)CC>>C=C(NC=O)C(=N)CC,38
C=C(/N=C/O)C(=N)CC>>CCC(=N)C1=NC(O)C1,38